Loss of ketene: 9 computed examples (electronic energies, gas phase; products apart; closed-shell steps only; machine-learned potential)

barrier, reaction energy in kJ/mol
C=C(O)O/C=C1\CO1>>C=C=O.O=CC1CO1  132 ± 1  -47 ± 2
C=CC(N)C(=O)OC(C)=O>>C=C=O.C=CC(N)C(=O)O  167 ± 3  110 ± 3
C=C(O)O/C=C1\CO1>>C=C=O.O/C=C1\CO1  190 ± 1  41 ± 1
C=C(O)SC/C(O)=C/C>>C/C=C(\O)CS.C=C=O  206 ± 3  61 ± 3
C=C=C=C(C)OC=C>>C=C=O.C=CC#CC  213 ± 2  -8 ± 1
CS/C(=C/N)SC(C)=O>>C=C=O.CSC(=S)CN  248 ± 3  124 ± 3
C=C(C)N(CC=O)SC>>C=C=O.CSN=C(C)C  305 ± 3  28 ± 3
CC(=O)C(Cl)=C1CNC1>>C=C=O.ClC=C1CNC1  358 ± 3  135 ± 3
CCC(C=C=O)CN>>C/C=C/CN.C=C=O  368 ± 2  92 ± 2